Substituent effects on [R]C#N with imidazole (addition), computed (gas phase, electronic energies; relative to separate molecules; lowest routes found; machine-learned potential, ±0.03 eV)

R = methylthio: CSC#N.c1c[nH]cn1 → CSC(=N)C1C=NC=N1

barrier, eV
N#Cc1cccs1.c1c[nH]cn1 → N=C(c1cccs1)C1C=NC=N1: 1.96
N#COC(F)(F)F.c1c[nH]cn1 → N=C(OC(F)(F)F)C1C=NC=N1: 1.89
C#N.c1c[nH]cn1 → N=CC1C=NC=N1: 2.11
CSC#N.c1c[nH]cn1 → CSC(=N)C1C=NC=N1: 1.89
N#CC(F)(F)F.c1c[nH]cn1 → N=C(C1C=NC=N1)C(F)(F)F: 1.98
N#Cc1ccccc1.c1c[nH]cn1 → N=C(c1ccccc1)C1C=NC=N1: 1.93
CP(C)C#N.c1c[nH]cn1 → CP(C)C(=N)C1C=NC=N1: 1.91
N#CS.c1c[nH]cn1 → N=C(S)C1C=NC=N1: 1.95
N#CC#N.c1c[nH]cn1 → N#CC(=N)C1C=NC=N1: 2.09
N#CCN.c1c[nH]cn1 → N=C(CN)C1C=NC=N1: 1.88
CCC#N.c1c[nH]cn1 → CCC(=N)C1C=NC=N1: 1.94
N#CC=O.c1c[nH]cn1 → N=C(C=O)C1C=NC=N1: 1.93
N#CCCO.c1c[nH]cn1 → N=C(CCO)C1C=NC=N1: 2.10